Calculated reaction energies (gas phase, no zero-point energy; products apart; closed-shell steps only; from a machine-learned potential)

From C=CB(CO)CS

| product | reaction energy (kcal/mol) | kind |
|---|---|---|
| OC[B-]1=CC[SH+]C1 | 32.2 ± 0.6 | ring closure (ring of 5) |

From OCC(Cl)C1=NON1

| product | reaction energy (kcal/mol) | kind |
|---|---|---|
| N=C(N=O)C(Cl)CO | -25.8 ± 2.1 | ring opening |
| C=O.ClC=C1NON1 | 43.3 ± 0.6 | loss of formaldehyde |
| [NH-]/C([NH+]=O)=C(/Cl)CO | -2.3 ± 2.1 |  |

From O=C1NCN=C1F

| product | reaction energy (kcal/mol) | kind |
|---|---|---|
| OC1=NCN=C1F | 8.5 ± 0.5 | [1,3] hydrogen shift |
| [O-]c1[nH]c[nH+]c1F | 24.9 ± 0.6 | [1,2] hydrogen shift |
| O=C1N=CN=C1F.[H][H] | 48.9 ± 0.5 | loss of hydrogen |
| Oc1[nH]cnc1F | 10.0 ± 0.5 | [1,5] hydrogen shift |

From C[C@@](O)(F)[C@H]1NO1

| product | reaction energy (kcal/mol) | kind |
|---|---|---|
| CC(O)(F)NC=O | -65.8 ± 0.5 |  |
| CC(=O)F.NC=O | -59.9 ± 0.5 |  |
| CC(=O)F.N=CO | -49.1 ± 0.5 |  |
| CC(O)(F)C(N)=O | -69.1 ± 0.5 |  |
| CC(=O)C1NO1.F | 12.2 ± 0.5 | loss of hydrogen fluoride |
| C=C(O)C1NO1.F | 20.4 ± 0.5 | loss of hydrogen fluoride |
| C/C(O)=C1\NO1.F | 35.0 ± 0.5 | loss of hydrogen fluoride |

From ClC[C@@H]1CO[C@@H]2CBN1C2

| product | reaction energy (kcal/mol) | kind |
|---|---|---|
| C=CCN1BOCC1CCl | -37.7 ± 0.7 |  |
| OCC(CCl)N1BC=CC1 | -17.8 ± 0.7 |  |
| C=C1COC2CBN1C2.Cl | 18.9 ± 0.7 | loss of hydrogen chloride |
| OCC(CCl)N1BCC=C1 | -16.8 ± 0.7 |  |
| Cl[C@@H]1CCO[C@@H]2CBN1C2 | -10.9 ± 0.7 |  |
| Cl/C=C/COC1CBNC1 | -9.2 ± 0.7 |  |
| C=C(CCl)N1BCC(O)C1 | -19.6 ± 0.7 |  |

From BC1=C(C)C(C)C1

| product | reaction energy (kcal/mol) | kind |
|---|---|---|
| BC(=C)/C(C)=C/C | -3.2 ± 0.5 | ring opening |
| B=C=C(C)C(C)C | 15.8 ± 0.5 |  |